Loss of hydrogen, calculated (gas phase, no zero-point energy; products apart; closed-shell steps only; machine-learned potential, ±0.5 kcal/mol)

(barrier, reaction energy; kcal/mol)
N=C(CO)C(O)(F)[SiH3] | N=C1CO[SiH2]C1(O)F.[H][H] | 45.3 | -5.1
C/C(Cl)=C1\NCOC1=O | C=C(Cl)C1=NCOC1=O.[H][H] | 62.6 | 24.9
CN(C)C[SiH2]O | CN(C)C[SiH]=O.[H][H] | 66.9 | 46.9
CC1(O)CN=NC1 | CC1(O)C=NN=C1.[H][H] | 67.3 | 33.2
C/C(NO)=C(/N)OCN | C/C(=N/O)C(=N)OCN.[H][H] | 73.2 | 15.0
C/C(F)=C(/C)C(C)[SiH3] | CC1=C(F)C[SiH2]C1C.[H][H] | 78.5 | 10.2
CC1=C(C)[SiH2]C[SiH2]1 | C=C1[SiH2]C[SiH]=C1C.[H][H] | 81.1 | 53.6
CN(C)C[SiH2]O | CN1C[SiH](O)C1.[H][H] | 81.8 | 28.5
CC1=C(F)C1Cl | C=C1C(F)=C1Cl.[H][H] | 84.8 | 49.5
N[SiH2]C1=CCN1 | N[SiH2]C1=CC=N1.[H][H] | 87.8 | 61.0
OC1=NCC1O | O=C1CN=C1O.[H][H] | 93.3 | 23.2
C/C(N)=C(\F)CCO | C/C(N)=C(\F)CC=O.[H][H] | 94.1 | 25.3